Calculated reactions, lowest barriers found (gas phase, electronic energies; products apart; closed-shell steps only; from a machine-learned potential)

**C=C(S)NC(C)(C)CP**
- C=C([S-])[NH2+]C(C)(C)CP: barrier 119 ± 3 kJ/mol, energy change +56 ± 3 kJ/mol
- CC(=S)NC(C)(C)CP: barrier 169 ± 3 kJ/mol, energy change -86 ± 3 kJ/mol
- CC1(C)CPC(C)(S)N1: barrier 196 ± 9 kJ/mol, energy change -88 ± 3 kJ/mol
- CC(=N)S.CC(C)=CP: barrier 202 ± 3 kJ/mol, energy change +37 ± 3 kJ/mol
- C=C=NC(C)(C)CP.S: barrier 270 ± 3 kJ/mol, energy change +89 ± 3 kJ/mol

**C=NC(C)C=C=CO**
- C[C@H]1[C@@H]2/C(=C\O)CN12: barrier 132 ± 2 kJ/mol, energy change +14 ± 2 kJ/mol
- CC1C=C(C=O)CN1: barrier 142 ± 2 kJ/mol, energy change -163 ± 2 kJ/mol
- C#CC(O)C/N=C\C: barrier 144 ± 2 kJ/mol, energy change -1 ± 2 kJ/mol
- CC1C=C=COCN1: barrier 158 ± 2 kJ/mol, energy change +19 ± 2 kJ/mol
- C#N.C/C=C/C=C\O: barrier 159 ± 2 kJ/mol, energy change -68 ± 2 kJ/mol
- C=NC(C)/C=C\C=O: barrier 210 ± 2 kJ/mol, energy change -95 ± 2 kJ/mol

**C/C(CN)=N\C(C)C**
- C/C(=C\N)NC(C)C: barrier 265 ± 2 kJ/mol, energy change +20 ± 2 kJ/mol
- C.C=C(CN)/N=C/C: barrier 328 ± 2 kJ/mol, energy change +86 ± 2 kJ/mol
- C.C=C(CN)/N=C\C: barrier 360 ± 2 kJ/mol, energy change +97 ± 2 kJ/mol

**C#C[C@](C)(F)O[C@@H](C)Br**
- Br.C#CC(C)(F)OC=C: barrier 171 ± 3 kJ/mol, energy change +103 ± 3 kJ/mol
- CC(F)=C=CBr.CC=O: barrier 173 ± 3 kJ/mol, energy change +63 ± 3 kJ/mol
- C=C=C(C)F.CC(=O)Br: barrier 193 ± 3 kJ/mol, energy change +13 ± 3 kJ/mol
- C#CC(=C)OC(C)Br.F: barrier 229 ± 3 kJ/mol, energy change +67 ± 3 kJ/mol
- CC(F)=C=COC(C)Br: barrier 287 ± 3 kJ/mol, energy change +7 ± 3 kJ/mol
- C#CC(C)(F)OCCBr: barrier 304 ± 3 kJ/mol, energy change +11 ± 3 kJ/mol